Calculated reactions (gas phase, no zero-point energy; relative to separate molecules; ±0.5 kcal/mol)

reactant: C[NH+]1[BH2-]CC1(N)O
product: CN[BH2-]CC(=[NH2+])O
barrier: 12.8 kcal/mol

reactant: C[NH+]1[BH2-]CC1(N)O
product: C[NH+]1[BH2-]CC1=O.N
barrier: 44.7 kcal/mol

reactant: C[NH+]1[BH2-]CC1(N)O
product: CN1[BH2-]CC1([NH3+])O
barrier: 47.8 kcal/mol

reactant: O/C=C/C1CC1.O=CCC#CO
product: O=CC/C(=C\O)C(O)C=C1CC1
barrier: 40.1 kcal/mol

reactant: O/C=C/C1CC1.O=CCC#CO
product: OC#CCCOC(O)C=C1CC1
barrier: 43.5 kcal/mol

reactant: COC(=O)OS.C[C@H]1C[C@]1(N)F
product: COC(=O)N[C@]1(F)C[C@@H]1C.OS
barrier: 34.0 kcal/mol

reactant: COC(=O)OS.C[C@H]1C[C@]1(N)F
product: CO[C@@](O)(N[C@]1(F)C[C@@H]1C)OS
barrier: 43.1 kcal/mol

reactant: COC(=O)OS.C[C@H]1C[C@]1(N)F
product: CO.C[C@H]1C[C@@]1(F)NC(=O)OS
barrier: 47.2 kcal/mol